Calculated relative energies of isomers, kJ/mol (gas phase, electronic energies; best shapes found; from a machine-learned potential, ±3 kJ/mol)

N=C1NC(=O)CC1OC(F)(F)F < N#CC(CC(N)=O)OC(F)(F)F < N=C1CC(OC(F)(F)F)C(=N)O1 < N#CC(CC(=N)O)OC(F)(F)F < N#CC(/C=C(/N)O)OC(F)(F)F
0, 37, 86, 92, 130

C[C@]12C=C(N)OC[C@H]1O2 < CC1=CC=NOC1CO < C[C@H]1C=CNO[C@@H]1C=O < CC1=C[C@H]2NO[C@@H]1CO2 < CC1=C2CO[C@H](NO)[C@@H]12
0, 84, 106, 130, 333

C=C=CC(=C=C=O)C(=O)C#N < C#CCC(=C=C=O)C(=O)C#N < C#CCOC(=C=C=C=O)C#N
0, 17, 141

N=C1NC(=O)CC1CN < N#CC(CN)CC(N)=O < N#CC(CN)CC(=N)O < N#CC(/C=C(\N)O)CN
0, 23, 76, 125

C/C=C(/C)O/C=C/C=N < C=C[C@]1(C)O[C@@H]1CC=N < C/C=C(/C)OCC1C=N1
0, 37, 131

C=C1C(=O)CSC1=O < C=C=C1CSC(=O)O1 < O=C1OCC#CCS1
0, 113, 255